Computed reactions, easiest found (gas phase, no zero-point energy; reactants and products apart)

Reactant: C/C(N)=C1\CCC(=O)SC1=O
Product: CC(=N)C1=C(O)SC(=O)CC1
Reaction energy: 10 ± 1 kcal/mol
Barrier: 11 ± 1 kcal/mol

Reactant: C/C(N)=C1\CCC(=O)SC1=O
Product: CC(=N)C(=C=O)CCC(=O)S
Reaction energy: 31 ± 1 kcal/mol
Barrier: 51 ± 1 kcal/mol

Reactant: C/C(N)=C1\CCC(=O)SC1=O
Product: C/C(N)=C1\CCC(=O)OC1=S
Reaction energy: 7 ± 1 kcal/mol
Barrier: 65 ± 1 kcal/mol

Reactant: C/C(N)=C1\CCC(=O)SC1=O
Product: C=C(N)C1=C(O)SC(=O)CC1
Reaction energy: 20 ± 1 kcal/mol
Barrier: 75 ± 1 kcal/mol

---

Reactant: CN1CC(O)=N1.FC1CC=C1Cl
Product: CN1CC(=O)N1[C@]1(Cl)CC[C@@H]1F
Reaction energy: -40 ± 1 kcal/mol
Barrier: 28 ± 1 kcal/mol

Reactant: CN1CC(O)=N1.FC1CC=C1Cl
Product: CN1C=C(O)N1[C@]1(Cl)CC[C@H]1F
Reaction energy: -14 ± 1 kcal/mol
Barrier: 45 ± 1 kcal/mol

Reactant: CN1CC(O)=N1.FC1CC=C1Cl
Product: CN1C[C@H](O)N1[C@@H]1CC(F)=C1Cl
Reaction energy: -11 ± 1 kcal/mol
Barrier: 46 ± 1 kcal/mol

Reactant: CN1CC(O)=N1.FC1CC=C1Cl
Product: CN1C[C@H](O)N1[C@]1(Cl)C=C[C@H]1F
Reaction energy: -12 ± 1 kcal/mol
Barrier: 47 ± 1 kcal/mol

Reactant: CN1CC(O)=N1.FC1CC=C1Cl
Product: CN1CC(O[C@H]2C[C@H](F)[C@@H]2Cl)=N1
Reaction energy: -20 ± 1 kcal/mol
Barrier: 53 ± 1 kcal/mol

---

Reactant: C#CC(O)[SiH3]
Product: OC=C=C[SiH3]
Reaction energy: -8 ± 1 kcal/mol
Barrier: 48 ± 1 kcal/mol

Reactant: C#CC(O)[SiH3]
Product: C#CC[SiH2]O
Reaction energy: -50 ± 1 kcal/mol
Barrier: 53 ± 1 kcal/mol

Reactant: C#CC(O)[SiH3]
Product: C#CC1O[SiH2]1.[H][H]
Reaction energy: 21 ± 1 kcal/mol
Barrier: 63 ± 1 kcal/mol

Reactant: C#CC(O)[SiH3]
Product: C=C1OC1[SiH3]
Reaction energy: 1 ± 1 kcal/mol
Barrier: 78 ± 1 kcal/mol

Reactant: C#CC(O)[SiH3]
Product: C#C.O=C[SiH3]
Reaction energy: 22 ± 1 kcal/mol
Barrier: 81 ± 1 kcal/mol

---

Reactant: F[C@H]1[C@H]2O[C]N12.N=C=NO
Product: [NH-]/C(=N/O)C1=[N+]2[C@@H](F)[C@H]2O1
Reaction energy: -22 ± 2 kcal/mol
Barrier: 4 ± 1 kcal/mol